Calculated relative energies of isomers, kcal/mol (electronic energies, gas phase; best shapes found)

isomer,energy
C=NP=O,0.0
C1N2OP12,63.5 ± 0.3
C=PN=O,71.2 ± 2.0

isomer,energy
CCP1CCOCC1,0.0
C=CP(CC)CCO,13.2 ± 0.6
C=COCCPCC,21.4 ± 0.6

isomer,energy
C=C/C=C(\C)C(C)(F)CN,0.0
C=C(/C=C\C)C(C)(F)CN,3.4 ± 0.7
C=CC[C@@]1(C)NC[C@]1(C)F,10.3 ± 0.7
C=C(C1CC1)C(C)(F)CN,11.9 ± 0.7

isomer,energy
[O+]#C[BH2-]C(O)P,0.0
O[C@@H](P)[C@@H]1BO1,1.8 ± 0.4
BC(=O)C(O)P,18.4 ± 0.4

isomer,energy
C[Si@@]1(N)C(=O)N2C[C@@H]1CO2,0.0
C=[Si](N)C(=O)N1CCCO1,24.6 ± 0.7
C[Si](=N)C(=O)N1CCCO1,24.9 ± 0.7
C=[Si](N)C1CON(C=O)C1,26.7 ± 0.7

isomer,energy
CC(=N)COC(=O)CN,0.0
CC1(OC(=O)CN)CN1,15.2 ± 0.6
CC1=NOC(O)(CN)C1,22.9 ± 0.6
C=C(C)NOC(=O)CN,37.4 ± 0.6

isomer,energy
C=C/C(=C/S)C(N)N,0.0
C=C/C(=C/[S-])C(N)[NH3+],7.3 ± 0.6
NC(N)C1=CCC1S,7.8 ± 0.6
NC1[NH2+]CC=C1[CH-]S,37.3 ± 0.6

isomer,energy
CC(/N=C\O)=N/O,0.0
C/C(=N/C=O)NO,0.0
C/C(N=O)=N/CO,32.8 ± 2.1

isomer,energy
COCC(=N)/C(Cl)=N\O,0.0
COC/C(N)=C(\Cl)N=O,5.9 ± 0.6
COCC(=N)/C(Cl)=[NH+]\[O-],11.3 ± 0.6
O[N-]/C(Cl)=C1\COC[NH2+]1,36.5 ± 0.6

isomer,energy
C[C@]1(F)[C@@H]2C[SiH2][C@H]1C2,0.0
C[C@@]1(F)CC[C@H]2[SiH2][C@H]21,2.9 ± 0.6
C[C@@H]1[Si@@H]2C[C@@H]2[C@]1(C)F,15.8 ± 0.6
C=C[C@@](C)(F)[C@H]1C[SiH2]1,22.2 ± 0.6